Easiest reactions found, calculated (gas phase, electronic energies; reactants and products apart; closed-shell steps only)

reaction, barrier, reaction energy (kcal/mol)
C/N=C(\O)C=S.CC(Cl)C1=NC1 >> C/N=C(\O)C(S)N1C/C1=C(/C)Cl  27.0 ± 0.8  -9.4 ± 0.8
CC(=O)[C@@H]1[C@@H]2C[C@]12C=S >> CC(=O)[C@H]1SC=C2C[C@H]21  34.0 ± 0.7  3.0 ± 0.7
CC(=O)[C@@H]1[C@@H]2C[C@]12C=S >> C=CC(C(C)=O)C1=CS1  38.9 ± 0.7  13.4 ± 0.6
CC(=O)[C@@H]1[C@@H]2C[C@]12C=S >> C/C(O)=C/C1(C=S)C=C1  57.4 ± 0.6  21.4 ± 0.6
CN[C@@H]1N[C@H]1C >> C/N=C/C(C)N  45.0 ± 2.0  -16.0 ± 0.4
CN[C@@H]1N[C@H]1C >> CC1C=N1.CN  56.7 ± 0.4  29.6 ± 0.4
CN[C@@H]1N[C@H]1C >> CNC(C)C=N  60.4 ± 0.4  -12.8 ± 0.4
CN[C@@H]1N[C@H]1C >> C=CC(N)NC  71.5 ± 0.4  -8.7 ± 0.4
CN[C@@H]1N[C@H]1C >> CCN/C=N/C  87.5 ± 0.4  -19.7 ± 0.4
O=C1CN=C[SiH2]O1 >> O=CC/N=C\[SiH]=O  60.1 ± 0.5  39.7 ± 0.5
O=C1CN=C[SiH2]O1 >> OC1=CN=C[SiH2]O1  66.3 ± 0.5  13.8 ± 0.5
O=C1CN=C[SiH2]O1 >> C1=NCO[SiH2]1.[C-]#[O+]  67.2 ± 0.6  13.6 ± 0.5
O=C1CN=C[SiH2]O1 >> O=C=C/N=C\[SiH2]O  67.7 ± 0.5  25.5 ± 0.5
O=C1CN=C[SiH2]O1 >> OC1=[O+][SiH-]C=NC1  68.3 ± 0.5  42.3 ± 0.5
CCN(C#CF)C(C)C >> CCN1[C][C@@H](F)C[C@H]1C  40.7 ± 0.6  -27.4 ± 0.6
CCN(C#CF)C(C)C >> CC(C)N1[C]C(F)CC1  42.1 ± 0.6  -27.7 ± 0.6
CCN(C#CF)C(C)C >> C=C.CC(C)N=C=CF  42.6 ± 0.6  -2.2 ± 0.6
CCN(C#CF)C(C)C >> C=CC.CCNC#CF  75.1 ± 0.7  22.0 ± 0.6
CCN(C#CF)C(C)C >> C=C.CC(C)NC#CF  75.7 ± 0.6  21.8 ± 0.6
C=CC(C)=C=C=CC >> C=CC#C/C(C)=C\C  42.7 ± 0.3  -8.3 ± 0.3
C=CC(C)=C=C=CC >> CC1=CCC(C)C#C1  48.1 ± 0.4  16.7 ± 0.4
C=CC(C)=C=C=CC >> CC=C=C1C/C1=C\C  72.6 ± 2.1  21.5 ± 0.3